Lowest calculated barriers found (gas phase, electronic energies; products apart; closed-shell steps only; machine-learned potential, ±3 kJ/mol)

CC1=CC(F)(F)O1
  CC(=O)C=C(F)F   activation energy 126 kJ/mol; energy change -60 kJ/mol  (ring opening)
  C#CC.O=C(F)F   activation energy 232 kJ/mol; energy change +35 kJ/mol  (retro-[2+2] cycloaddition)
  CC1(F)C=C(F)O1   activation energy 317 kJ/mol; energy change +30 kJ/mol  ([1,3] shift of a group)

* * *

CCC(CO)SC(C)=O
  CC[C@H]1CO[C@](C)(O)S1   activation energy 183 kJ/mol; energy change +9 kJ/mol
  CC(O)=S.CC/C=C\O   activation energy 236 kJ/mol; energy change +105 kJ/mol
  CCC(CO)OC(C)=S   activation energy 238 kJ/mol; energy change +52 kJ/mol  ([1,3] shift of a group)
  C=C=O.CCC(S)CO   activation energy 297 kJ/mol; energy change +145 kJ/mol  (loss of ketene)
  CC(=O)CCC(S)CO   activation energy 346 kJ/mol; energy change +25 kJ/mol
  C=O.CCCSC(C)=O   activation energy 398 kJ/mol; energy change +84 kJ/mol  (loss of formaldehyde)

* * *

CCC(=N)OCc1ccc(OC)cc1
  CCC#N.COc1ccc(CO)cc1   activation energy 263 kJ/mol; energy change +47 kJ/mol